Loss of propene, calculated barrier and reaction energy (electronic energies, gas phase; products apart; closed-shell steps only; machine-learned potential, ±2 kJ/mol)

(barrier, reaction energy; kJ/mol)
C=C(C)C(CO)NC → C/N=C/CO.C=CC: 442, 71
CC(=O)CC(=O)OC(C)C → C=CC.CC(=O)CC(=O)O: 213, 79
CC(C)OC(=O)CC(C)(C)C → C=CC.CC(C)(C)CC(=O)O: 215, 81
CC(=O)OC(C)C[SiH3] → C=CC.CC(=O)O[SiH3]: 188, -12
CC(C)OC(=O)CCCl → C=CC.O=C(O)CCCl: 217, 81
C=CCC(=O)OC(C)C → C=CC.C=CCC(=O)O: 215, 80